Isomers, calculated energies in kJ/mol (electronic energies, gas phase; best shapes found; machine-learned potential, ±3 kJ/mol)

| isomer | energy |
|---|---|
| O=C/C=C\C(=O)CON=O | 0 |
| O=[N+]([O-])OCc1ccco1 | 61 |
| C=C1OC=CC1O[N+](=O)[O-] | 127 |